CC(=C=O)CC#N with 10 partners: lowest computed barriers found (gas phase, no zero-point energy; relative to separate molecules)

imidazole: C/C(=C\C#N)C(=O)C1CNC=N1, barrier 43.9 ± 2.2 kcal/mol, ΔE -13.8 ± 0.8 kcal/mol
2-methoxybutadiene: COC1=CCN=C(CC(C)=C=O)C1, barrier 29.6 ± 0.9 kcal/mol, ΔE -24.9 ± 0.9 kcal/mol
silane: C/C(=C\O[SiH3])CC#N, barrier 26.8 ± 0.6 kcal/mol, ΔE -46.8 ± 0.6 kcal/mol
formic acid: CC(=C=O)CC(=N)OC=O, barrier 21.5 ± 0.7 kcal/mol, ΔE -1.4 ± 0.7 kcal/mol
hydrogen chloride: CC(CC#N)C(=O)Cl, barrier 18.3 ± 0.6 kcal/mol, ΔE -29.7 ± 0.6 kcal/mol
1-methoxybutadiene: CO[C@H]1C=CC[C@@](C)(CC#N)C1=O, barrier 34.2 ± 0.9 kcal/mol, ΔE -47.3 ± 0.9 kcal/mol
methyl vinyl ether: C=C(CC#N)C(=O)CCOC, barrier 30.2 ± 2.1 kcal/mol, ΔE -29.3 ± 0.8 kcal/mol
vinyl alcohol: CC(=C=O)CC(=N)CC=O, barrier 22.5 ± 0.7 kcal/mol, ΔE -16.1 ± 0.7 kcal/mol
hydrogen bromide: CC(CC#N)C(=O)Br, barrier 15.9 ± 0.6 kcal/mol, ΔE -31.9 ± 0.6 kcal/mol
isoprene: CC(=C=O)CC1=NCC=C(C)C1, barrier 30.7 ± 0.8 kcal/mol, ΔE -25.0 ± 0.8 kcal/mol